Easiest reactions found, calculated (electronic energies, gas phase; relative to separate molecules; products apart, ions in contact; closed-shell steps only; machine-learned potential)

# CC(=S)C(=O)CC(S)Cl
- C[C@]1(S)S[C@@H](Cl)CC1=O: Ea = 28.8 ± 0.7 kcal/mol   energy change -15.9 ± 0.7 kcal/mol
- CC(=S)[C@]1(O)C[C@@H](Cl)S1: Ea = 36.8 ± 2.1 kcal/mol   energy change 3.3 ± 0.6 kcal/mol
- CC(=S)C(=O)CC=S.Cl: Ea = 44.5 ± 0.7 kcal/mol   energy change 16.4 ± 0.6 kcal/mol  (loss of hydrogen chloride)
- CC(=S)C(=O)/C=C/S.Cl: Ea = 47.0 ± 0.6 kcal/mol   energy change 12.4 ± 0.6 kcal/mol  (loss of hydrogen chloride)
- CC=S.O=C1CC(Cl)S1: Ea = 67.4 ± 0.8 kcal/mol   energy change 12.9 ± 0.6 kcal/mol

# C[C@](O)(F)[C@H](N)CN
- CC(=O)C(N)CN.F: Ea = 48.6 ± 0.6 kcal/mol   energy change 12.5 ± 0.6 kcal/mol  (loss of hydrogen fluoride)
- C=N.CC(O)(F)CN: Ea = 105.5 ± 0.6 kcal/mol   energy change 27.9 ± 0.6 kcal/mol

# CC1=C(Cl)N(O)C(C)(C)P1
- CC1=PC(C)(C)N=C1Cl.O: Ea = 40.5 ± 2.1 kcal/mol   energy change -35.4 ± 0.7 kcal/mol  (loss of water)
- CC(=P)C(Cl)=[N+]=C(C)C.[OH-]: Ea = 60.8 ± 2.2 kcal/mol   energy change 50.6 ± 2.1 kcal/mol  (loss of hydroxide)
- CC1PC(C)(C)[N+]([O-])=C1Cl: Ea = 65.5 ± 0.7 kcal/mol   energy change -3.9 ± 0.7 kcal/mol  ([1,4] hydrogen shift)

# C[C@H]1NO[C@H]1S.S=C1CC(Br)=N1
- C[C@H]1NO[C@H]1SC(=S)CC(=N)Br: Ea = 35.3 ± 0.8 kcal/mol   energy change -37.0 ± 0.8 kcal/mol

# C=NCNC1CC1
- C=NC.N=C1CC1: Ea = 54.6 ± 0.5 kcal/mol   energy change 27.6 ± 0.5 kcal/mol
- C=NC/N=C/CC: Ea = 87.3 ± 0.5 kcal/mol   energy change -13.2 ± 0.5 kcal/mol

# C[C@]1(O)C[C@@]1(N)CCl
- CC(=O)C(C)(N)CCl: Ea = 73.3 ± 0.6 kcal/mol   energy change -20.0 ± 0.6 kcal/mol

# CCCP(C)O.O=C(F)N=S
- CCCP(C)(O)=[N+]([S-])C(=O)F: Ea = -0.5 ± 2.1 kcal/mol   energy change -58.1 ± 2.1 kcal/mol  (addition)
- CP(O)CCC/[N+]([S-])=C(\O)F: Ea = 53.8 ± 2.2 kcal/mol   energy change -12.8 ± 2.1 kcal/mol  (addition)
- CCCP(O)CC1(F)ON1S: Ea = 59.4 ± 2.1 kcal/mol   energy change 19.1 ± 2.1 kcal/mol
- CCCN([S-])C(=O)F.CP=[OH+]: Ea = 61.8 ± 2.1 kcal/mol   energy change -4.6 ± 2.1 kcal/mol  (substitution at carbon)
- CP(O)CCCC1(F)ON1S: Ea = 64.3 ± 2.1 kcal/mol   energy change 16.2 ± 2.1 kcal/mol

# C[C@]1(N=C=S)C[C@H]1S
- C/C(CC=S)=N/C=S: Ea = 37.1 ± 0.6 kcal/mol   energy change 7.3 ± 0.6 kcal/mol
- C[C@]12C[C@H]1SC(S)=N2: Ea = 48.2 ± 0.6 kcal/mol   energy change -5.3 ± 0.6 kcal/mol
- C[C@]12C[C@H]1SC(=S)N2: Ea = 56.9 ± 0.7 kcal/mol   energy change -13.4 ± 0.6 kcal/mol
- C=C1CC1S.N#CS: Ea = 59.9 ± 0.6 kcal/mol   energy change 42.0 ± 0.6 kcal/mol
- CC1=NC(=S)CC1S: Ea = 60.2 ± 0.6 kcal/mol   energy change -14.4 ± 0.6 kcal/mol  ([1,3] shift of a group)
- CC(/C=C\S)=N/C=S: Ea = 60.8 ± 2.1 kcal/mol   energy change 7.8 ± 0.6 kcal/mol
- CC(C)(C=S)N=C=S: Ea = 63.2 ± 0.6 kcal/mol   energy change -8.2 ± 0.6 kcal/mol
- CC1=CC1S.N#CS: Ea = 63.3 ± 0.6 kcal/mol   energy change 50.7 ± 0.6 kcal/mol

# B[C@H]1N[SiH2][C@@H]1C
- CC1[BH2-]C=[NH+][SiH2]1: Ea = 12.5 ± 0.4 kcal/mol   energy change -18.2 ± 0.5 kcal/mol  ([1,2] shift of a group)
- B[C@@H](C)[Si@H]1CN1: Ea = 40.3 ± 0.4 kcal/mol   energy change 8.3 ± 0.4 kcal/mol
- B/C=N\[SiH2]CC: Ea = 66.2 ± 0.4 kcal/mol   energy change 4.2 ± 0.4 kcal/mol

# C1OCc2nc1ns2.CN=C=C=NN
- CN=C=C([N-]N)[n+]1c2nsc1COC2: Ea = 1.4 ± 1.0 kcal/mol   energy change -25.7 ± 2.3 kcal/mol  (addition)
- CN=C=C(N=N)N1C2=NSC1COC2: Ea = 2.4 ± 1.0 kcal/mol   energy change -78.8 ± 1.0 kcal/mol  (addition)

# C1S[C@H]2O[C@@H]12.CN/C=C/CF
- CN[C@@H]1SC[C@@H]2O[C@@H]2[C@H]1CF: Ea = 55.7 ± 2.1 kcal/mol   energy change -40.4 ± 0.8 kcal/mol

# CN[C@H]1S[C@]1(C)SN
- C/[NH+]=C/C(C)([S-])SN: Ea = 21.8 ± 0.6 kcal/mol   energy change 7.4 ± 0.6 kcal/mol  (ring opening)